Computed reactions and their energies (gas phase, no zero-point energy; products apart; closed-shell steps only)

Start: CCN/C(=C/Br)OCC

| product | reaction energy (kcal/mol) |
|---|---|
| C=C.CCNC(=O)CBr | -10.3 ± 0.6 |
| C=C.CCOC(=N)CBr | 6.3 ± 0.6 |
| CCNC(=O)C(Br)CC | -39.0 ± 0.6 |
| C=C.CCN/C(O)=C/Br | 13.8 ± 0.6 |


Start: N=C1CCC=CC1=O

| product | reaction energy (kcal/mol) |
|---|---|
| N#CCC/C=C\[C]O | 58.9 ± 0.6 |
| [NH2+]=C1CC=CC=C1[O-] | 14.9 ± 0.6 |
| N=C1CCC=C=C1O | 46.8 ± 0.6 |
| [O-]C1=CC2CCC1=[NH+]2 | 77.2 ± 2.1 |
| C=C=N.C=CC=C=O | 56.9 ± 0.6 |
| N=C1CC=CC=C1O | 1.1 ± 0.6 |
| CC/C=C\C(=O)C#N | 12.9 ± 0.6 |


Start: CC(S)(Br)CS

| product | reaction energy (kcal/mol) |
|---|---|
| Br.CC(=S)CS | 16.2 ± 0.5 |
| C[C-](CS)[SH+]Br | 27.4 ± 0.5 |
| Br.C=C(S)CS | 20.0 ± 0.5 |
| CC(=S)CBr.S | 17.9 ± 0.4 |
| C=C(Br)CS.S | 23.3 ± 0.4 |
| C/C(Br)=C\S.S | 20.8 ± 0.4 |
| CC(=S)Br.CS | 20.7 ± 0.4 |
| C=S.CC(S)Br | 29.6 ± 0.4 |